Calculated reaction path (gas phase, electronic energies; from a machine-learned potential, ±0.5 kcal/mol)

NC1(OCS)OS1 → NC(OCS)=S=O (ring opening)

Reactant (Å):
N 1.8 1.3 -0.2
C 0.4 0.9 -0.1
O 0.3 -0.4 0.1
C -1.0 -1.0 0.1
S -0.9 -2.7 -0.1
O -0.4 1.5 -1.1
S -0.7 2.1 0.5
H 1.9 2.2 -0.5
H 2.3 0.6 -0.7
H -1.6 -0.5 -0.7
H -1.4 -0.7 1.1
H -0.4 -3.0 1.1

Transition state (Å), 16.6 kcal/mol above it:
N 1.8 1.3 -0.2
C 0.5 0.9 0.0
O 0.4 -0.4 0.2
C -0.9 -0.9 0.3
S -0.9 -2.6 -0.3
O -0.8 1.4 -1.4
S -0.8 2.0 0.1
H 1.9 2.3 -0.4
H 2.4 0.6 -0.6
H -1.6 -0.4 -0.3
H -1.2 -0.9 1.4
H -0.3 -3.2 0.8

Product (Å), at -7.8 kcal/mol:
N 1.8 1.2 0.4
C 0.5 0.9 0.0
O 0.4 -0.3 -0.5
C -0.9 -1.0 -0.3
S -0.7 -2.7 -0.5
O -1.9 1.7 -0.7
S -0.7 2.1 0.1
H 2.2 2.1 0.2
H 2.5 0.4 0.4
H -1.5 -0.6 -1.1
H -1.3 -0.7 0.6
H -0.2 -2.9 0.8

Bond lengths, start to saddle to product (Å; atoms in order): C2–O6 1.39, 2.02, 2.61